Loss of hydrogen cyanide, calculated barrier and reaction energy (gas phase, no zero-point energy; products apart; closed-shell steps only; from a machine-learned potential)

(barrier, reaction energy; kcal/mol)
C=NCN=C=O → C#N.C=NC=O: 55.4 ± 0.4, 22.8 ± 0.4
C=NOC(F)OC(=C)O → C#N.C=C(O)OC(O)F: 57.1 ± 0.7, -29.3 ± 0.6
C=NC1(F)C=C1OCC → C#N.CCOC1=C(F)C1: 57.2 ± 0.7, 23.0 ± 0.6
C=CCC(COC=N)C(=N)F → C#N.C=CCC(CO)C(=N)F: 67.8 ± 0.8, 10.2 ± 0.8
N#CC(O)Cc1ccccc1 → C#N.O/C=C/c1ccccc1: 89.3 ± 2.1, 24.0 ± 0.8
C=NN(C)C=S → C#N.C/N=C/S: 44.6 ± 0.4, -1.1 ± 0.4